Lowest calculated barriers found (gas phase, no zero-point energy; products apart; closed-shell steps only; ±0.6 kcal/mol)

Start: CC(CN)/C(S)=N/CN

| product | barrier (kcal/mol) | reaction energy (kcal/mol) |
|---|---|---|
| C[C@H]1CN[C@]1(S)NCN | 61.2 | 14.9 |
| C/C(CN)=C(/S)NCN | 67.0 | 9.0 |
| CCCN.NCN=C=S | 77.2 | 6.3 |
| C=N.CC/C(S)=N/CN | 104.7 | 24.1 |